Lowest calculated barriers found (gas phase, electronic energies; products apart; closed-shell steps only; machine-learned potential)

**C=C(C)C(=C)C(N)O**
- C=C(C)C(=C)C=O.N: reaction energy 8 ± 1 kcal/mol, barrier 39 ± 1 kcal/mol  (loss of ammonia)
- C=C(C)C(=C)C=N.O: reaction energy 11 ± 1 kcal/mol, barrier 51 ± 1 kcal/mol  (loss of water)
- C=C=C(C)C.N=CO: reaction energy 23 ± 1 kcal/mol, barrier 58 ± 1 kcal/mol
- CC(C)=C1CC1(N)O: reaction energy 18 ± 1 kcal/mol, barrier 64 ± 2 kcal/mol
- C=C1C(N)OC1(C)C: reaction energy 5 ± 1 kcal/mol, barrier 68 ± 1 kcal/mol
- C=CC(=C)C.NC=O: reaction energy -1 ± 1 kcal/mol, barrier 74 ± 1 kcal/mol
- C=CC(=C)C.N=CO: reaction energy 10 ± 1 kcal/mol, barrier 101 ± 1 kcal/mol


**N=C=C1COC(O[BH2-]C=[NH2+])C1**
- N=C=C(C=O)CCOBCN: reaction energy -27 ± 1 kcal/mol, barrier 67 ± 1 kcal/mol
- [NH2+]=C[BH2-]O[C@@H]1C[C@]2(C=N2)CO1: reaction energy 11 ± 1 kcal/mol, barrier 69 ± 1 kcal/mol


**C[C@@H]1O[C@](F)(CS)CS1**
- CC1O/C(=C/S)CS1.F: reaction energy 21 ± 1 kcal/mol, barrier 52 ± 1 kcal/mol  (loss of hydrogen fluoride)
- CC1O/C(=C\S)CS1.F: reaction energy 21 ± 1 kcal/mol, barrier 54 ± 1 kcal/mol  (loss of hydrogen fluoride)
- C=COC(F)(CS)CS: reaction energy 25 ± 1 kcal/mol, barrier 71 ± 1 kcal/mol
- CC(O)S/C=C(\F)CS: reaction energy 21 ± 1 kcal/mol, barrier 87 ± 1 kcal/mol


**CCC1C=CC=C1F**
- CCC1=C(F)C=CC1: reaction energy -3 ± 1 kcal/mol, barrier 30 ± 1 kcal/mol  ([1,5] hydrogen shift)
- CCC1=CC=CC1F: reaction energy 1 ± 1 kcal/mol, barrier 33 ± 1 kcal/mol  ([1,5] hydrogen shift)
- CCC1(F)C=CC=C1: reaction energy 1 ± 1 kcal/mol, barrier 46 ± 1 kcal/mol  ([1,5] shift of a group)
- CCC1C=CC(F)=C1: reaction energy -1 ± 1 kcal/mol, barrier 49 ± 1 kcal/mol  ([1,5] shift of a group)
- C=C.FC1=CCC=C1: reaction energy 25 ± 1 kcal/mol, barrier 56 ± 1 kcal/mol  (loss of ethylene)